Calculated relative energies of isomers, kJ/mol (gas phase, no zero-point energy; best shapes found)

| isomer | energy |
|---|---|
| ClC1=COCCC1 | 0 |
| CC(C)=C(Cl)C=O | 1 ± 2 |
| CC/C=C(/Cl)C=O | 17 ± 2 |
| CC1COC=C1Cl | 19 ± 2 |
| C[C@H]1C[C@@]1(Cl)C=O | 37 ± 2 |
| C[C@H]1CO[C][C@H]1Cl | 185 ± 2 |

| isomer | energy |
|---|---|
| BS/C=N/C | 0 |
| [BH3-][S+]=C=NC | 99 ± 2 |
| BS[C]NC | 125 ± 2 |
| [BH3-]/[S+]=C/N=C | 157 ± 2 |
| [BH3-]/[S+]=C\N=C | 173 ± 2 |
| [BH3-][SH+]C1=NC1 | 254 ± 2 |

| isomer | energy |
|---|---|
| CO/C=C\c1ccc(OC)cc1 | 0 |
| CO[C]Cc1ccc(OC)cc1 | 216 ± 2 |
| CO[C]CC1=CCC(OC)=C=C1 | 538 ± 2 |

| isomer | energy |
|---|---|
| CC(=O)C(O)F | 0 |
| CC(O)(F)C=O | 9 ± 2 |
| C=C(O)C(O)F | 49 ± 2 |
| C[C@]1(O)O[C@@H]1F | 88 ± 2 |

| isomer | energy |
|---|---|
| CCC(O)/C(F)=C/SNS | 0 |
| CC[C@H](O)[C@@H](F)C=S=NS | 71 ± 3 |
| CC[C@H](O)[C@@H](F)/C=[S+]\N[S-] | 101 ± 9 |
| CCC(O)/C(F)=C/[SH+]N[S-] | 184 ± 3 |

| isomer | energy |
|---|---|
| CC1=C(N)NCCO1 | 0 |
| C=COC(C)C(=N)N | 10 ± 2 |
| CC1=C([NH-])[NH2+]CCO1 | 195 ± 2 |
| CC1=C([NH3+])[N-]CCO1 | 204 ± 2 |
| CC1=C(N)[NH2+]C[CH-]O1 | 294 ± 2 |